Calculated reactions, lowest barriers found (gas phase, electronic energies; products apart; closed-shell steps only; ±5 kJ/mol)

From COC(=S)Cc1ccc(OC)cc1
→ CO/C(S)=C\c1ccc(OC)cc1: ΔE 66 kJ/mol   activation energy 256 kJ/mol  ([1,3] hydrogen shift)
→ C=O.COC(=S)Cc1ccccc1: ΔE 54 kJ/mol   activation energy 455 kJ/mol  (loss of formaldehyde)
From CS(=O)(=O)CC(=S)OCc1ccc(N)cc1
→ CS(=O)(=O)/C=C(/S)OCc1ccc(N)cc1: ΔE 80 kJ/mol   activation energy 246 kJ/mol  ([1,3] hydrogen shift)
→ CS1(=O)=CC(=S)OCC2(C=CC(N)=CC2)O1: ΔE 282 kJ/mol   activation energy 323 kJ/mol
→ CS(=O)(=O)CC(=S)OCC1=CCC(=N)C=C1: ΔE 119 kJ/mol   activation energy 357 kJ/mol  (hydrogen shift)